Computed reactions and barriers (electronic energies, gas phase; reactants and products apart; closed-shell steps only; from a machine-learned potential)

CC1C(CO)=C[NH:1]C[N:2]1C>>CC1C(CO)=C[N-:1]C[NH+:2]1C
broken N1–H3; formed N2–H3
barrier 222 ± 3 kJ/mol   reaction energy 127 ± 3 kJ/mol

CC1N(C)CNC=[C:1]1[CH2:2][OH:3]>>CC1N(C)CNC=[CH:1]1.[CH2:2]=[O:3]
broken C1–C2, O3–H4; formed C1–H4
barrier 279 ± 3 kJ/mol   reaction energy 84 ± 3 kJ/mol

CO[C:1](CBr)([O:2]C)[SH:3]>>CO[C:1](CBr)=[S:3].C[OH:2]
broken C1–O2, S3–H4; formed O2–H4
barrier 166 ± 2 kJ/mol   reaction energy 23 ± 2 kJ/mol

CO[C:1](OC)([CH2:2]Br)[SH:3]>>CO[C:1](OC)=[CH:2]Br.[SH2:3]
broken C1–S3, C2–H4; formed S3–H4
barrier 188 ± 2 kJ/mol   reaction energy 91 ± 2 kJ/mol

CO[C:1](S)([O:2]C)[CH2:3][Br:4]>>CO[C:1](S)([CH2:3][O:2]C)[Br:4]
broken C1–O2, C3–Br4; formed C1–Br4, O2–C3
barrier 224 ± 3 kJ/mol   reaction energy 25 ± 2 kJ/mol

CO[C:1](CBr)([O:2][CH3:3])[SH:4]>>CO[C:1](CBr)=[O:2].[CH3:3][SH:4]
broken C1–S4, O2–C3; formed C3–S4
barrier 299 ± 2 kJ/mol   reaction energy -54 ± 2 kJ/mol

CO[C:1](OC)([CH2:2]Br)[SH:3]>>Br[CH3:2].CO[C:1](OC)=[S:3]
broken C1–C2, S3–H4; formed C2–H4
barrier 324 ± 2 kJ/mol   reaction energy 9 ± 2 kJ/mol

CO[C:1](OC)([CH2:2]F)[CH2:3]c1ccccc1>>CO[C:1](OC)=[CH:3]c1ccccc1.F[CH3:2]
broken C1–C2, C3–H4; formed C2–H4
barrier 411 ± 4 kJ/mol   reaction energy 89 ± 4 kJ/mol

CCOC[C:1](C)([OH:2])[Br:3]>>CCOC[C:1](C)=[O:2].[BrH:3]
broken C1–Br3, O2–H4; formed Br3–H4
barrier 128 ± 2 kJ/mol   reaction energy 56 ± 2 kJ/mol

CCO[CH2:1][C:2](C)(O)[Br:3]>>CCO/[CH:1]=[C:2](\C)O.[BrH:3]
broken C1–H4, C2–Br3; formed Br3–H4
barrier 165 ± 2 kJ/mol   reaction energy 101 ± 3 kJ/mol

CC(O)(Br)C[O:3][CH2:2][CH3:1]>>CC(O)(Br)C[OH:3].[CH2:1]=[CH2:2]
broken C1–H4, C2–O3; formed O3–H4
barrier 290 ± 2 kJ/mol   reaction energy 67 ± 2 kJ/mol

CCOC[C:1](Br)([CH3:2])[OH:3]>>CCOC[C:1](Br)=[CH2:2].[OH2:3]
broken C1–O3, C2–H4; formed O3–H4
barrier 334 ± 2 kJ/mol   reaction energy 90 ± 2 kJ/mol

CCO[CH2:1][C:2](C)(Br)[OH:3]>>CCO[CH3:1].C[C:2](Br)=[O:3]
broken C1–C2, O3–H4; formed C1–H4
barrier 396 ± 2 kJ/mol   reaction energy 49 ± 2 kJ/mol

CO[C:1](CF)(C(C)=[CH2:4])[O:2][CH3:3]>>CO[C:1](CF)=C(C)[CH3:4].[O:2]=[CH2:3]
broken C1–O2, C3–H5; formed C4–H5
barrier 224 ± 3 kJ/mol   reaction energy 64 ± 3 kJ/mol

C=C(C)[C:1](OC)([O:2]C)[CH2:3]F>>C=C(C)/[C:1](OC)=[CH:3]\F.C[OH:2]
broken C1–O2, C3–H4; formed O2–H4
barrier 294 ± 3 kJ/mol   reaction energy 93 ± 3 kJ/mol

C=C(C)[C:1](CF)([O:2]C)[O:3][CH3:4]>>C=C(C)[C:1](CF)=[O:3].C[O:2][CH3:4]
broken C1–O2, O3–C4; formed O2–C4
barrier 313 ± 3 kJ/mol   reaction energy 38 ± 3 kJ/mol

C=C(C)[C:1](CF)([O:2][CH3:3])[O:4][CH3:5]>>C=C(C)[C:1](CF)=[O:4].[CH4:5].[O:2]=[CH2:3]
broken C1–O2, C3–H6, O4–C5; formed C5–H6
barrier 378 ± 3 kJ/mol   reaction energy 53 ± 3 kJ/mol

C=[C:3](C)[C:1](OC)(OC)[CH2:2]F>>C=[CH:3]C.CO[C:1](OC)=[CH:2]F
broken C1–C3, C2–H4; formed C3–H4
barrier 443 ± 3 kJ/mol   reaction energy 131 ± 3 kJ/mol

F[C@@H]1S[C@@:1]12C(Cl)=N[CH2:2]2>>FC1S/[C:1]1=C(\Cl)N=[CH2:2]
broken C1–C2
barrier 150 ± 2 kJ/mol   reaction energy 16 ± 2 kJ/mol

F[C@@H:1]1[S:2][C@:3]12CN=[C:4]2Cl>>F[CH:1]1[C:3](=[S:2])CN=[C:4]1Cl
broken C1–S2, C3–C4; formed C1–C4
barrier 237 ± 2 kJ/mol   reaction energy -87 ± 2 kJ/mol

ClC1=NC[C@@:4]12[C@H:2]([F:1])[S:3]2>>ClC1=NC[C:4]1([F:1])[CH:2]=[S:3]
broken F1–C2, S3–C4; formed F1–C4
barrier 271 ± 9 kJ/mol   reaction energy 10 ± 2 kJ/mol

F[C@@H]1[S:1][C@@:2]12C(Cl)=N[CH2:3]2>>FC([SH:1])[C:2]1=[CH:3]N=C1Cl
broken S1–C2, C3–H4; formed S1–H4
barrier 285 ± 3 kJ/mol   reaction energy 155 ± 2 kJ/mol

CC1=C(N)/C(=N\O)[CH:1]([OH:2])[O:3]1>>C/C(=C(N)/C(=N\O)[CH:1]=[O:2])[OH:3]
broken C1–O3, O2–H4; formed O3–H4
barrier 196 ± 3 kJ/mol   reaction energy 37 ± 3 kJ/mol

CC1=[C:1](N)/C(=N\O)[CH:2]([OH:3])[O:4]1>>CC([CH:1](N)/C(=N\O)[CH:2]=[O:3])=[O:4]
broken C2–O4, O3–H5; formed C1–H5
barrier 201 ± 3 kJ/mol   reaction energy -5 ± 3 kJ/mol

CC1=C(N)/C(=[N:1]\O)[CH:2](O)[O:3]1>>CC(/C(N)=C1/[N:1](O)[CH:2]1O)=[O:3]
broken C2–O3; formed N1–C2
barrier 209 ± 3 kJ/mol   reaction energy 129 ± 3 kJ/mol

CC1=[C:1](N)/C(=N\[OH:2])[CH:3](O)[O:4]1>>CC([CH:1](N)/C(N=[O:2])=[CH:3]/O)=[O:4]
broken O2–H5, C3–O4; formed C1–H5
barrier 231 ± 3 kJ/mol   reaction energy 63 ± 3 kJ/mol

C=CC[CH2:2][C:1](OC)(OC)[S:3](C)=[O:4]>>C=CC[CH:2]=[C:1](OC)OC.C[S:3][OH:4]
broken C1–S3, C2–H5; formed O4–H5
barrier 154 ± 4 kJ/mol   reaction energy 68 ± 4 kJ/mol

C=CCCC(OC)(OC)S([CH3:1])=[O:2]>>C=CCCC(OC)(OC)[S+]([CH2-:1])[OH:2]
broken C1–H3; formed O2–H3
barrier 218 ± 4 kJ/mol   reaction energy 125 ± 4 kJ/mol

C=CC[CH2:3][C:1](OC)(S(C)=O)[O:2]C>>C=CC/[CH:3]=[C:1](/OC)S(C)=O.C[OH:2]
broken C1–O2, C3–H4; formed O2–H4
barrier 306 ± 4 kJ/mol   reaction energy 97 ± 4 kJ/mol

C=CCC[C:1](OC)(S(C)=[O:4])[O:2][CH3:3]>>C=CCC[C-:1](OC)[S+](C)[OH:4].[O:2]=[CH2:3]
broken C1–O2, C3–H5; formed O4–H5
barrier 413 ± 9 kJ/mol   reaction energy 194 ± 4 kJ/mol

NC1=C(O)[CH:2]([CH3:1])C[CH2:3]1>>NC1=[CH:3]C[CH:2]=C1O.[CH4:1]
broken C1–C2, C3–H4; formed C1–H4
barrier 325 ± 2 kJ/mol   reaction energy 67 ± 2 kJ/mol

C[CH:1]1CCC(N)=[C:2]1[OH:3]>>C[CH2:1]CCC(N)=[C:2]=[O:3]
broken C1–C2, O3–H4; formed C1–H4
barrier 371 ± 2 kJ/mol   reaction energy 87 ± 2 kJ/mol

CC1C[CH2:1][C:2]([NH2:3])=C1O>>CC(C[CH3:1])C(O)=[C:2]=[NH:3]
broken C1–C2, N3–H4; formed C1–H4
barrier 445 ± 2 kJ/mol   reaction energy 130 ± 2 kJ/mol

CC1=C(F)O[NH:1][C:2]1(C)[F:3]>>Cc1c(F)o[n:1][c:2]1C.[FH:3]
broken N1–H4, C2–F3; formed F3–H4
barrier 106 ± 3 kJ/mol   reaction energy -53 ± 3 kJ/mol

CC1(F)[C:1](C)=C(F)[O:2][NH:3]1>>C[C@]1(F)[C@@:1](C)(C(F)=[O:2])[NH:3]1
broken O2–N3; formed C1–N3
barrier 131 ± 9 kJ/mol   reaction energy -145 ± 3 kJ/mol

CC1(F)[C:1](C)=C(F)[O:2][NH:3]1>>C[C@]1(F)[C@:1](C)(C(F)=[O:2])[NH:3]1
broken O2–N3; formed C1–N3
barrier 135 ± 9 kJ/mol   reaction energy -152 ± 3 kJ/mol

CC1=[C:1](F)[O:2][NH:3]C1(C)F>>CC1=[C:1](F)[NH+:3]([O-:2])C1(C)F
broken C1–O2; formed C1–N3
barrier 320 ± 9 kJ/mol   reaction energy 176 ± 3 kJ/mol

Cl/[CH:2]=[C:3]1\CCS1.FC1SCN[NH:1]1>>F[C@H]1SCN[N:1]1[C@@:3]1([CH2:2]Cl)CCS1
broken N1–H4; formed N1–C3, H4–C2
barrier 218 ± 4 kJ/mol   reaction energy -91 ± 4 kJ/mol

Cl/[CH:2]=[C:3]1\CCS1.FC1N[NH:1]CS1>>F[C@@H]1N[N:1]([C@:3]2([CH2:2]Cl)CCS2)CS1
broken N1–H4; formed N1–C3, H4–C2
barrier 220 ± 4 kJ/mol   reaction energy -78 ± 4 kJ/mol

Cl/[CH:2]=[C:3]1\CCS1.FC1SCN[NH:1]1>>F[C@H]1SCN[N:1]1[C@:3]1([CH2:2]Cl)CCS1
broken N1–H4; formed N1–C3, H4–C2
barrier 220 ± 4 kJ/mol   reaction energy -91 ± 4 kJ/mol

Cl/[CH:2]=[C:3]1\CCS1.FC1SCN[NH:1]1>>F[C@H]1SCN[N:1]1[C@H:2](Cl)[C@H:3]1CCS1
broken N1–H4; formed N1–C2, H4–C3
barrier 273 ± 4 kJ/mol   reaction energy -90 ± 4 kJ/mol

Cl/[CH:2]=[C:3]1\CCS1.FC1SCN[NH:1]1>>F[C@H]1SCN[N:1]1[C@@H:2](Cl)[C@@H:3]1CCS1
broken N1–H4; formed N1–C2, H4–C3
barrier 275 ± 4 kJ/mol   reaction energy -97 ± 4 kJ/mol

C1=C(/N=C2/CO2)[O:1][O:2]P1>>C(=[PH+]/[O-:2])/C(/N=C1/CO1)=[O:1]
broken O1–O2
barrier 13 ± 3 kJ/mol   reaction energy -258 ± 3 kJ/mol